Calculated reaction energies (gas phase, no zero-point energy; products apart; machine-learned potential, ±3 kJ/mol)

{
 "reactant": "OC(S)C#C/N=C/CF",
 "reactions_kj_mol": [
  {
   "product": "FC/C=N/C#CC=S.O",
   "reaction_energy": 34,
   "type": "loss of water"
  },
  {
   "product": "O=CC#C/N=C/CF.S",
   "reaction_energy": 43,
   "type": "loss of hydrogen sulfide"
  },
  {
   "product": "OC=C=C=NC(S)CF",
   "reaction_energy": -19,
   "type": "[1,5] shift of a group"
  },
  {
   "product": "OC1S/C1=C/N=C/CF",
   "reaction_energy": -69
  },
  {
   "product": "C=C=NC#CC(O)S.F",
   "reaction_energy": 80,
   "type": "loss of hydrogen fluoride"
  }
 ]
}

* * *

{
 "reactant": "CO[C@H](C#N)[C@@H]1C=NO1",
 "reactions_kj_mol": [
  {
   "product": "COC(C#N)/C=C/N=O",
   "reaction_energy": 7,
   "type": "ring opening"
  },
  {
   "product": "C#N.COC(C#N)C=O",
   "reaction_energy": -144,
   "type": "retro-[2+2] cycloaddition"
  },
  {
   "product": "COC(C#N)/C=C\\N=O",
   "reaction_energy": 7,
   "type": "ring opening"
  },
  {
   "product": "C=O.N=C=CC1C=NO1",
   "reaction_energy": 127,
   "type": "loss of formaldehyde"
  },
  {
   "product": "CO/C(C#N)=C\\C=N/O",
   "reaction_energy": -90
  }
 ]
}